Calculated reaction energies (gas phase, no zero-point energy; relative to separate molecules; ±0.04 eV)

reactant: CC(=[O:3])[OH:4].c1coc(C[C:1]#[N:2])c1
product: CC([O:3][C:1](Cc1ccco1)=[NH:2])=[O:4]
bonds: broken O4–H5; formed C1–O3, N2–H5
reaction energy: -0.07 eV

reactant: C([CH2:1]c1ccco1)#[N:2].C[C:3](O)=[O:4]
product: C[C:3](O)([N:2]=C=[CH:1]c1ccco1)[OH:4]
bonds: broken C1–H5; formed N2–C3, H5–O4
reaction energy: 1.08 eV

reactant: OC([CH3:3])=[O:4].c1coc(C[C:1]#[N:2])c1
product: OC(=[CH2:3])[O:4][C:1](Cc1ccco1)=[NH:2]
bonds: broken C3–H5; formed C1–O4, N2–H5
reaction energy: 0.98 eV

reactant: CC(=O)[OH:3].N#CC[c:1]1occ[cH:2]1
product: CC(=O)[O:3][C@H:2]1C=CO[C@@H:1]1CC#N
bonds: broken O3–H4; formed C1–H4, C2–O3
reaction energy: 0.01 eV